Loss of hydrogen chloride, calculated barrier (gas phase, electronic energies; closed-shell steps only; ±0.6 kcal/mol)

(barrier; kcal/mol)
CCC(Cl)(CN)CNCCl>>CC/C(=C/N)CNCCl.Cl  50.4
C=CC(=C)C(C)(F)Cl>>C=CC(=C)C(=C)F.Cl  56.0
O=C/C=C/C(O)Cl>>Cl.O=C=C/C=C\O  63.2
CCC(C)(C=S)CCCl>>C[C@H]1CC[C@]1(C)C=S.Cl  84.9
C=CC(N)CCCCl>>C=CCC(N)C=C.Cl  59.4
O=C(/C=C/C(O)Cl)OC(F)(F)F>>Cl.O=C/C=C/C(=O)OC(F)(F)F  34.7
C#C[C@]1(C)SN=CC[C@@]1(O)Cl>>C#CC1(C)SN=CCC1=O.Cl  33.1
COCCC(O)(Cl)CO>>COCCC(=O)CO.Cl  42.5
CCC/C(Cl)=N/C=C\O>>CCCc1ncco1.Cl  31.9
C/C(=C(/N)C(C)Cl)C(C)C>>C=C(/C(N)=C/C)C(C)C.Cl  40.1